Computed reactions, easiest found (gas phase, no zero-point energy; products apart)

reaction, reaction energy, barrier (kJ/mol)
OC12C=NC=C(CO1)S2>>C=C1C=NC(C(=O)O)S1,-281 ± 3,54 ± 3
OC12C=NC=C(CO1)S2>>OC1=CN=CC2(CO2)S1,-91 ± 3,116 ± 3
OC12C=NC=C(CO1)S2>>O=c1cncc(CO)s1,-220 ± 3,163 ± 3
CCC=C=C(/C=N/C)CO>>C=O.CCCC#C/C=N/C,109 ± 3,203 ± 3
CCC=C=C(/C=N/C)CO>>CN/C=C(/CO)C1=CC1C,93 ± 3,276 ± 3
CCC=C=C(/C=N/C)CO>>C=C(C#CCC)/C=N/C.O,63 ± 3,280 ± 3
CCC=C=C(/C=N/C)CO>>C=O.CCC=C=C/C=N/C,97 ± 3,381 ± 3
C[C@H]1C[C@](C)(C=O)N(C)O1>>C=NOC(C)C/C(C)=C/O,46 ± 3,210 ± 3
C[C@H]1C[C@](C)(C=O)N(C)O1>>C/N=C(\C)CC(C)OC=O,-164 ± 3,237 ± 9
C[C@H]1C[C@](C)(C=O)N(C)O1>>C=CCC(C)(C=O)N(C)O,61 ± 3,284 ± 3
C[C@H]1C[C@](C)(C=O)N(C)O1>>C=C1CC(C)ON1C.C=O,122 ± 3,343 ± 3
C=C/C(C=N)=C/[SiH2]O>>C=CC1=CN[SiH](O)C1,-165 ± 2,96 ± 2
C=C/C(C=N)=C/[SiH2]O>>N=CC1=CCC1[SiH2]O,24 ± 2,175 ± 2
C=C/C(C=N)=C/[SiH2]O>>C/C=C(\C=N)C1O[SiH2]1,149 ± 2,331 ± 3
C=C/C(C=N)=C/[SiH2]O>>C=C[C@H](C=N)[C@@H]1O[SiH2]1,172 ± 2,366 ± 2